Easiest reactions found, calculated (electronic energies, gas phase; products apart; ±0.6 kcal/mol)

Start: C/C=C(\N)OC(C)(C)C

| product | barrier (kcal/mol) | reaction energy (kcal/mol) |
|---|---|---|
| C=C(C)C.CCC(N)=O | 34 | -9 |
| CCC(=N)OC(C)(C)C | 62 | -13 |
| CC#CN.CC(C)(C)O | 81 | +33 |